Computed reactions and barriers (gas phase, no zero-point energy; products apart; ±0.8 kcal/mol)

reactant: C=C[CH2:4][CH:3](CCC)[N:2]=C=[C:1]=C
product: C=C/[CH:4]=[CH:3]\CCC.C=[CH:1]C#[N:2]
bonds: broken N2-C3, C4-H5; formed C1-H5
barrier: 34.0 kcal/mol
reaction energy: -21.0 kcal/mol

reactant: C=CC[CH:2](CCC)N=C=[C:1]=C
product: C=CC/[C:2](CCC)=N\[C][CH:1]=C
bonds: broken C2-H3; formed C1-H3
barrier: 52.6 kcal/mol
reaction energy: +5.4 kcal/mol